Isomers by computed energy, kcal/mol (electronic energies, gas phase; best shapes found; ±0.8 kcal/mol)

CC#C/C(C)=C\CNC(N)=O  0
CC#C/C(C)=C/CNC(N)=O  2
CC#CC1(C)CCN=C(N)O1  7
CC#CC1(C)CCNC(=N)O1  11
CC#CC(C)(O)CCN=C=N  29

C=CCSC1COC1=O  0
C=CCC(=O)C(=S)CO  6
C=CCSC(=C=O)CO  11

CC(=O)[C@@]1(CF)C[C@@H](N)CN1  0
CC(=O)C1(CF)CCNCN1  4
C=N[C@@]1(CF)CCN[C@@]1(C)O  9
C=NC(CF)(CCN)C(C)=O  17
C=C1OCNC1(CF)CCN  18
C=NC(CF)(CCN)C(=C)O  29

CCC1=C(O)NCC1=O  0
CCC1C(=O)NC=C1O  2
CCC1=C(O)CN=C1O  4
CCc1c(O)c[nH]c1O  11
CCC1=C([O-])[NH2+]C=C1O  32
CCC1C([O-])=C[NH+]=C1O  33
CCc1c(O)cn[c-]1[OH2+]  74